Computed reactions, easiest found (gas phase, electronic energies; relative to separate molecules; products apart, ions in contact; closed-shell steps only)

product, barrier, reaction energy (kJ/mol)

# CC1(C(F)F)C[OH+]1
C[C+](CO)C(F)F	82 ± 2	43 ± 2  (ring opening)
CC(CO)[C+](F)F	104 ± 2	-6 ± 2
C[C@]1(F)C[OH+][C@@H]1F	111 ± 2	11 ± 2
CC(O)([CH+]F)CF	143 ± 2	93 ± 2


# FB(F)F.O=CC1CN1
C=[NH+]C(C=O)[B-](F)(F)F	159 ± 3	-29 ± 3


# CC(=O)CC1CN1.O=[O+][O-]
CC(=O)CC1(OOO)CN1	110 ± 9	-217 ± 3  (addition)
CC(=O)CC1C=[NH+]1.[O-]OO	125 ± 9	103 ± 9  (hydrogen transfer between molecules)


# C1CN1.C=CC=C
C/C=C\CN1CC1	151 ± 2	-73 ± 2  (addition)
C=CCCN1CC1	213 ± 2	-71 ± 2  (addition)
C=CC1CCNC1	230 ± 9	-180 ± 2
C/C=C/CN1CC1	248 ± 2	-79 ± 2  (addition)
C/C=C\CC1CN1	251 ± 2	-102 ± 2  (addition)


# C#CCNCN
C#CCN=C.N	238 ± 2	53 ± 2  (loss of ammonia)
C#CCN.C=N	245 ± 2	78 ± 2
NC[NH+]1C=[C-]C1	252 ± 2	228 ± 2  (ring closure (ring of 4))
C1=CNCNC1	349 ± 9	-132 ± 2
C=C1CNCN1	351 ± 2	-123 ± 2


# COC1CN1
[CH2-]/[NH+]=C/OC	178 ± 2	117 ± 2  (ring opening)
[CH2-]/[NH+]=C\OC	206 ± 2	104 ± 1  (ring opening)
COCC=N	254 ± 9	-53 ± 1
C/N=C/OC	260 ± 1	-91 ± 1
CO/C=C/N	272 ± 2	-46 ± 2
C1=NC1.CO	273 ± 2	113 ± 1  (loss of methanol)
[CH2-]/[O+]=C/CN	302 ± 2	167 ± 1
COC1[CH-][NH2+]1	303 ± 1	207 ± 2  ([1,2] hydrogen shift)
CNCC=O	306 ± 1	-92 ± 2
C=NCOC	311 ± 1	-35 ± 1
C1=CN1.CO	358 ± 2	252 ± 1  (loss of methanol)


# BC1C=C1C#CC=O
[BH2-]=Cc1c#cc[o+]c1	250 ± 3	67 ± 3  (shift of a group)
BC1=CC1=C=CC=O	303 ± 2	-19 ± 2  ([1,5] hydrogen shift)


# CC1(Cc2ccccc2)C[OH+]1
CC1=[O+]C1.Cc1ccccc1	273 ± 2	120 ± 2


# CC(C#N)CN.NC12NN1CO2
C[C@H](CN)C(=N)N1N2CO[C@]21N	225 ± 4	-50 ± 4  (addition)


# C=C(C)C1CN1.Oc1ccccc1
C[C@]1([C@@H]2CN2)C[C@@H]2C=C[C@@]1(O)C=C2	153 ± 4	15 ± 4  ([4+2] cycloaddition)


# FCC1CN1
C=[NH+][CH-]CF	200 ± 2	80 ± 2  (ring opening)
[CH2-]/[NH+]=C/CF	202 ± 2	84 ± 2  (ring opening)
CC(=N)CF	266 ± 9	-86 ± 1
C=C(N)CF	272 ± 2	-73 ± 2
C1C2CN12.F	272 ± 2	113 ± 1  (loss of hydrogen fluoride)
FCC1[CH-][NH2+]1	280 ± 1	216 ± 2  ([1,2] hydrogen shift)
NC/C=C/F	298 ± 1	-41 ± 2
C=CN=C.F	299 ± 2	4 ± 2  (loss of hydrogen fluoride)
FC1CNC1	302 ± 1	-9 ± 1
NC/C=C\F	304 ± 2	-42 ± 2
C=C1CN1.F	314 ± 2	87 ± 1  (loss of hydrogen fluoride)
FC1CCN1	336 ± 1	-38 ± 1
C=CCNF	396 ± 8	139 ± 1
C1=NC1.CF	407 ± 1	143 ± 1  (loss of fluoromethane)


# CNC(C#N)(CN)CCON
C=N.N=C=C(CN)CCON	280 ± 3	187 ± 3
C=CON.CNC(=C=N)CN	310 ± 3	211 ± 3